Computed activation energies (electronic energies, gas phase; relative to separate molecules; closed-shell steps only; machine-learned potential)

# CC(N)(Cl)C[SiH2]N

| product | barrier (kJ/mol) |
|---|---|
| C=C(N)C[SiH2]N.Cl | 98 ± 2 |

# CC(P)C#N.OC1(CS)OP1

| product | barrier (kJ/mol) |
|---|---|
| C[C@H](P)C(=N)P1O[C@]1(O)CS | 152 ± 3 |
| C[C@H](P)/C=N/P1O[C@]1(O)CS | 215 ± 3 |

# C=C1OCCN1CF

| product | barrier (kJ/mol) |
|---|---|
| CC1=[N+]([CH-]F)CCO1 | 238 ± 2 |
| C=C1O[CH-]C[NH+]1CF | 367 ± 2 |
| C=CN(CF)CC=O | 380 ± 2 |

# C=C1SCOC1(C)F

| product | barrier (kJ/mol) |
|---|---|
| C=C1OCSC1=C.F | 217 ± 2 |
| CC1(F)OCCC1=S | 271 ± 2 |
| C/C(F)=C1\CS1.C=O | 302 ± 9 |
| C/C(F)=C(/C)SC=O | 323 ± 2 |
| C=C(F)C(=C)SCO | 328 ± 2 |
| C/C(F)=C(\C)SC=O | 334 ± 3 |
| C=C(SCF)C(C)=O | 352 ± 2 |

# C[C@H](N)[C@](N)(O)CS

| product | barrier (kJ/mol) |
|---|---|
| CC(N)C(=O)CS.N | 162 ± 2 |
| CC(N)C(=N)CS.O | 237 ± 2 |

# C=C(C)N1CC(=O)C1N

| product | barrier (kJ/mol) |
|---|---|
| C=C(C)/N=C/N.C=C=O | 207 ± 9 |

# O[C@H]1CC[C@H](Cl)[C@H](Cl)O1

| product | barrier (kJ/mol) |
|---|---|
| Cl.O=CCCC(Cl)C=O | 216 ± 3 |
| O=CCC[C@H](Cl)[C@@H](O)Cl | 221 ± 3 |
| Cl.O[C@H]1CC=C[C@H](Cl)O1 | 286 ± 3 |
| O/C=C/C[C@H](Cl)[C@@H](O)Cl | 304 ± 3 |
| Cl[C@H]1CC=CO[C@H]1Cl.O | 309 ± 3 |
| Cl.O=CCC/C(Cl)=C\O | 351 ± 3 |

# CC[C@H](C)O[C@@H](C)[SiH3]

| product | barrier (kJ/mol) |
|---|---|
| CC[SiH2]OC(C)CC | 233 ± 2 |
| CC[C@H](C)[OH+][C@@H](C)[SiH2-] | 263 ± 2 |
| C=CCC.CC(O)[SiH3] | 287 ± 2 |

# CCCC(C)PNC

| product | barrier (kJ/mol) |
|---|---|
| CCCC(C)=P.CN | 255 ± 2 |
| C.CCC/C=P\NC | 375 ± 9 |

# CCN1N2CCN[C@]1(C)[C@@H]2C

| product | barrier (kJ/mol) |
|---|---|
| CCNN1CCN=C(C)C1C | 225 ± 3 |

# C#CC(F)(Br)CC

| product | barrier (kJ/mol) |
|---|---|
| CCC(F)=C=CBr | 195 ± 2 |
| Br.C#C/C(F)=C/C | 210 ± 2 |
| CCC1(F)C=C1Br | 235 ± 2 |
| C=C.C=C=C(F)Br | 262 ± 2 |
| C#C/C(Br)=C\C.F | 273 ± 2 |
| CCC(Br)=C=CF | 278 ± 2 |
| C#CC(C)(F)CBr | 313 ± 2 |

# CNC/C(C)=C/C=O

| product | barrier (kJ/mol) |
|---|---|
| C=C(/C=C\O)CNC | 135 ± 2 |
| CN[C@H]1[C@@H](C)[C@@H]1C=O | 223 ± 2 |
| C=C(C)CC=O.C=N | 223 ± 2 |
| CN/C=C(C)\C=C\O | 378 ± 2 |
| C/C=C\C=O.C=NC | 455 ± 2 |